Calculated barriers (gas phase, no zero-point energy; relative to separate molecules; closed-shell steps only)

C/N=C(/F)CN.C=C1CC(O)O1

| product | barrier (kJ/mol) | kind |
|---|---|---|
| C=N[C@](F)(CN)C[C@@H]1C[C@H](O)O1 | 150 ± 4 | addition |


C#CC#CC(C)COCO

| product | barrier (kJ/mol) | kind |
|---|---|---|
| C#CC#CC(C)CO.C=O | 204 ± 2 | loss of formaldehyde |
| C=C=C=C1[C@H](C)[C@@H]1OCO | 356 ± 2 |  |
| C#CC1=CC(C)COCO1 | 373 ± 2 |  |


CC1C=C(N)CN1

| product | barrier (kJ/mol) | kind |
|---|---|---|
| C=C/C=C(/N)CN | 286 ± 2 |  |
| C[C@H]1C[C@]2(N)CN12 | 308 ± 2 |  |
| C.Nc1cc[nH]c1 | 325 ± 2 | loss of methane |
| C=NC(C)/C=C/N | 364 ± 2 |  |
| CNC(C)C=C=N | 435 ± 2 |  |


CC(=N)C(C)C(=O)OCNO

| product | barrier (kJ/mol) | kind |
|---|---|---|
| C=NO.CC(=N)C(C)C(=O)O | 85 ± 3 |  |
| CC(=N)C(C)C(=O)OC=N.O | 290 ± 3 | loss of water |
| C/C(N)=C(\C)C(=O)OCNO | 296 ± 3 |  |


CNO[C@](C)(N)ON[C@@H](N)O

| product | barrier (kJ/mol) | kind |
|---|---|---|
| CNOC(C)(N)O/N=C/N.O | 212 ± 3 | loss of water |


C=CCC(C)(Cl)C(N)=O

| product | barrier (kJ/mol) | kind |
|---|---|---|
| C=CCC(C)(Cl)C(=N)O | 203 ± 3 | [1,3] hydrogen shift |
| C=C/C=C(\C)C(N)=O.Cl | 205 ± 3 | loss of hydrogen chloride |
| C=CCC(=C)C(N)=O.Cl | 217 ± 3 | loss of hydrogen chloride |
| C=C/C=C(/C)C(=N)O.Cl | 219 ± 3 | loss of hydrogen chloride |
| C=CCO/C(N)=C(\C)Cl | 230 ± 3 | [3,3] sigmatropic shift |
| C=C(Cl)C(N)=O.C=CC | 244 ± 3 | loss of propene |
| C[C@H]1C[C@@](C)(Cl)C(=N)O1 | 256 ± 3 |  |
| CC1(Cl)CCCOC1=N | 297 ± 3 |  |
| CC1(Cl)CCCNC1=O | 338 ± 3 |  |
| C=CCC(C)Cl.N=C=O | 374 ± 3 | loss of isocyanic acid |


C=NSC(=O)/C(C)=N\N

| product | barrier (kJ/mol) | kind |
|---|---|---|
| C#N.C/C(=N/N)C(O)=S | 190 ± 3 | loss of hydrogen cyanide |


CCCN(N)C(N)F

| product | barrier (kJ/mol) | kind |
|---|---|---|
| CCCN(N)C=N.F | 97 ± 2 | loss of hydrogen fluoride |
| CC/C=N/C(N)F.N | 291 ± 9 | loss of ammonia |